Isomers by computed energy, kcal/mol (gas phase, no zero-point energy; best shapes found; ±0.3 kcal/mol)

C=CC(C)C(C)=O  0.0
CC1=CCOC1C  2.8
C=CC(=C)C(C)O  13.3
C=CC(C)(O)C=C  16.3
C=CO/C(C)=C\C  18.4
C=CO/C(C)=C/C  19.1
C=C[C@]1(C)O[C@@H]1C  21.2
C=C=C(C)C(C)O  24.3